Computed reactions, easiest found (gas phase, electronic energies; relative to separate molecules; ±4 kJ/mol)

**N=C=C1OCS1.N=C=CC(=O)Cl**

| product | barrier (kJ/mol) | reaction energy (kJ/mol) |
|---|---|---|
| N=C1C=C(Cl)OC(=N)C12OCS2 | 51 | -209 |
| O=C(Cl)/C=C1\N[C]C2(N1)OCS2 | 64 | -160 |